Easiest reactions found, calculated (electronic energies, gas phase; relative to separate molecules; products apart, ions in contact; closed-shell steps only; from a machine-learned potential)

Reactions of CC(=N)/C(=C\O)CC(S)C=N
1. C/C(N)=C(/C=O)CC(S)C=N; activation energy 11 ± 3 kJ/mol   ΔE = -26 ± 3 kJ/mol

Reactions of C=C(C)[C@@H](CCl)[C@H](N)[SiH3]
1. CC(C)=CCCl.N=C[SiH3]; activation energy 199 ± 3 kJ/mol   ΔE = 82 ± 3 kJ/mol
2. C[C@H]1C[SiH2][C@@H](N)[C@@H]1CCl; activation energy 221 ± 3 kJ/mol   ΔE = -101 ± 3 kJ/mol
3. C=C(C)[C@@H](CCl)[C@H]([NH3+])[SiH2-]; activation energy 248 ± 3 kJ/mol   ΔE = 180 ± 3 kJ/mol
4. CC1(C)[SiH2][C@@H](N)[C@@H]1CCl; activation energy 272 ± 3 kJ/mol   ΔE = -28 ± 3 kJ/mol
5. C[C@@H]1CN[C@H]([SiH3])[C@@H]1CCl; activation energy 397 ± 3 kJ/mol   ΔE = -37 ± 3 kJ/mol
6. C=C(C)CCCl.N=C[SiH3]; activation energy 412 ± 3 kJ/mol   ΔE = 86 ± 3 kJ/mol

Reactions of ClPC1CC1.O=C1CN1
1. OC1(P(Cl)C2CC2)CN1; activation energy 226 ± 3 kJ/mol   ΔE = -100 ± 3 kJ/mol
2. CNC(=O)C1(PCl)CC1; activation energy 259 ± 3 kJ/mol   ΔE = -243 ± 3 kJ/mol

Reactions of CCOC(C)(S)OC(=O)F
1. CCOC(C)=S.O=C(O)F; activation energy 63 ± 3 kJ/mol   ΔE = 0 ± 3 kJ/mol
2. CCOC(C)=S.F.O=C=O; activation energy 113 ± 3 kJ/mol   ΔE = -44 ± 3 kJ/mol
3. C=C(S)OCC.O=C(O)F; activation energy 120 ± 3 kJ/mol   ΔE = 72 ± 3 kJ/mol
4. CCOC(C)=O.O=C(F)S; activation energy 171 ± 3 kJ/mol   ΔE = -17 ± 3 kJ/mol
5. CC(=S)OC(=O)F.CCO; activation energy 179 ± 3 kJ/mol   ΔE = 79 ± 3 kJ/mol

Reactions of O=C1CCC2=C(OO2)S1
1. O=C1CCC(=O)C(=O)S1; activation energy 34 ± 9 kJ/mol   ΔE = -415 ± 3 kJ/mol

Reactions of CNCSC(C)(N=O)SC
1. C=S.CNCS/C(C)=N\O; activation energy 137 ± 3 kJ/mol   ΔE = 45 ± 3 kJ/mol
2. C=NC.CSC(C)(S)N=O; activation energy 154 ± 3 kJ/mol   ΔE = 77 ± 3 kJ/mol
3. CNCSC(C)([S-])[N+](C)=O; activation energy 226 ± 3 kJ/mol   ΔE = 66 ± 3 kJ/mol

Reactions of CC(N)=C=CF.FC1(F)C2CN21
1. C/C(N)=C1/CN2[C@@H]([C@@H]1F)C2(F)F; activation energy 275 ± 4 kJ/mol   ΔE = -279 ± 4 kJ/mol

Reactions of CC#CC1(CSC)CNC1
1. C/C=C1/N2CC1(CSC)C2; activation energy 425 ± 4 kJ/mol   ΔE = 83 ± 3 kJ/mol

Reactions of C/C(O)=N\N.NC1=CC(F)N1
1. C=C(O)N(N)[C@@]1(N)C[C@H](F)N1; activation energy 151 ± 3 kJ/mol   ΔE = -60 ± 3 kJ/mol
2. C[C@@H](O)N(N)[C@@H]1C(=N)N[C@H]1F; activation energy 213 ± 3 kJ/mol   ΔE = -78 ± 3 kJ/mol
3. C=C(O)N(N)[C@@H]1[C@@H](N)N[C@@H]1F; activation energy 235 ± 4 kJ/mol   ΔE = -24 ± 3 kJ/mol

Reactions of CN(C)/C(Cl)=N/CCl
1. C=NC(Cl)(Cl)N(C)C; activation energy 110 ± 2 kJ/mol   ΔE = 59 ± 2 kJ/mol
2. CN(C)C=[N+]=CCl.[Cl-]; activation energy 227 ± 2 kJ/mol   ΔE = 90 ± 2 kJ/mol
3. C/N=C(\Cl)N(C)CCl; activation energy 302 ± 2 kJ/mol   ΔE = -11 ± 2 kJ/mol
4. CCl.CN=C=NCCl; activation energy 346 ± 2 kJ/mol   ΔE = 82 ± 2 kJ/mol

Reactions of CC#COC(=S)CCNC
1. CC=C=O.CNCC=C=S; activation energy 182 ± 3 kJ/mol   ΔE = -8 ± 3 kJ/mol
2. CC#CO/C(S)=C/CNC; activation energy 279 ± 3 kJ/mol   ΔE = 44 ± 3 kJ/mol

Reactions of C/C=N/NC=O.C=COPCC
1. C=COP(CC)OCN/N=C/C; activation energy 199 ± 4 kJ/mol   ΔE = -78 ± 4 kJ/mol